Easiest reactions found, calculated (electronic energies, gas phase; reactants and products apart)

CC1=C2C(C)CBC(=N)N12
1. C/C(N=C=N)=C1/BCC1C; activation energy 20 ± 1 kcal/mol; ΔE -36 ± 1 kcal/mol
2. C=C=C1NC(=N)BCC1C; activation energy 27 ± 1 kcal/mol; ΔE -41 ± 1 kcal/mol
3. C=C=C1N=C(N)BCC1C; activation energy 33 ± 1 kcal/mol; ΔE -43 ± 1 kcal/mol
4. CC1=C=C(C)NC(=N)BC1; activation energy 62 ± 1 kcal/mol; ΔE -33 ± 1 kcal/mol

---

CCOC(O)(Cl)C(C)C
1. CCOC(=O)C(C)C.Cl; activation energy 14 ± 1 kcal/mol; ΔE -5 ± 1 kcal/mol
2. CC(C)C(=O)Cl.CCO; activation energy 42 ± 1 kcal/mol; ΔE +7 ± 1 kcal/mol
3. C=C.CC(C)C(O)(O)Cl; activation energy 70 ± 1 kcal/mol; ΔE +19 ± 1 kcal/mol
4. CCOC(Cl)=C(C)C.O; activation energy 79 ± 1 kcal/mol; ΔE +21 ± 1 kcal/mol
5. CCC.CCOC(=O)Cl; activation energy 86 ± 1 kcal/mol; ΔE +3 ± 1 kcal/mol

---

CCC(O)(O)P.FCOC1=NC1
1. CCC(O)(O)P/N=C(\C)OCF; activation energy 44 ± 2 kcal/mol; ΔE -64 ± 1 kcal/mol
2. CCC(O)(P)OC1=NC1.OCF; activation energy 48 ± 1 kcal/mol; ΔE 0 ± 1 kcal/mol
3. CCC(O)(O)PN1CC1OCF; activation energy 56 ± 1 kcal/mol; ΔE -35 ± 1 kcal/mol
4. C=N[C@@H](OCF)[C@H](C)C(O)(O)P; activation energy 73 ± 1 kcal/mol; ΔE -41 ± 1 kcal/mol

---

N=CCOCCC1C=CC1
1. C=C/C=C/CCOCC=N; activation energy 37 ± 1 kcal/mol; ΔE -9 ± 1 kcal/mol
2. C=C/C=C\CCOCC=N; activation energy 38 ± 1 kcal/mol; ΔE -11 ± 1 kcal/mol
3. N/C=C/OCCC1C=CC1; activation energy 70 ± 1 kcal/mol; ΔE +3 ± 1 kcal/mol